Calculated reactions, lowest barriers found (gas phase, no zero-point energy; products apart; closed-shell steps only)

OC(=S)C(Cl)(Br)SSCl
* O=C(S)C(Cl)(Br)SSCl, Ea = 30.0 ± 0.6 kcal/mol   ΔE = -3.9 ± 0.6 kcal/mol
* O[C@]1(Cl)SSS[C@]1(Cl)Br, Ea = 52.2 ± 2.1 kcal/mol   ΔE = -0.8 ± 0.6 kcal/mol
* ClSSC(Cl)Br.O=C=S, Ea = 69.2 ± 0.6 kcal/mol   ΔE = -15.9 ± 0.6 kcal/mol
Cl[C@@H]1C[C@H]2N[C@H]2C1
* N=C1CCC(Cl)C1, Ea = 58.0 ± 2.1 kcal/mol   ΔE = -20.0 ± 0.5 kcal/mol
* ClC1CC=NCC1, Ea = 63.3 ± 0.5 kcal/mol   ΔE = -15.8 ± 0.5 kcal/mol